Computed activation energies (gas phase, electronic energies; closed-shell steps only)

Reactions of CCC1=C(F)SCC1F
1. CCc1ccsc1F.F; activation energy 44.2 ± 0.6 kcal/mol
2. CC[C@]1(C(F)=S)C[C@@H]1F; activation energy 65.0 ± 2.1 kcal/mol
3. CC/C(C(F)=S)=C(/C)F; activation energy 72.8 ± 0.6 kcal/mol
4. C=C(F)C(CC)C(F)=S; activation energy 75.8 ± 0.7 kcal/mol

---

Reactions of FC1C=NNC1
1. F.c1cn[nH]c1; activation energy 44.6 ± 0.4 kcal/mol
2. FC1C=[NH+][N-]C1; activation energy 64.9 ± 0.4 kcal/mol
3. C1=CN=NC1.F; activation energy 66.5 ± 0.5 kcal/mol
4. C=[NH+][N-]/C=C/F; activation energy 68.3 ± 0.5 kcal/mol
5. FC1[C]NNC1; activation energy 77.8 ± 0.4 kcal/mol
6. [C-]#[N+]NCCF; activation energy 83.9 ± 0.5 kcal/mol

---

Reactions of FC(Cl)=C=NC12CN1C2
1. C=NC[C]N=C=C(F)Cl; activation energy 35.0 ± 0.7 kcal/mol
2. C=NC(=C)N=C=C(F)Cl; activation energy 36.8 ± 0.6 kcal/mol
3. N#CC(F)(Cl)CC1=NC1; activation energy 42.7 ± 0.7 kcal/mol
4. F/C(Cl)=C/N=C1\C=NC1; activation energy 49.8 ± 0.7 kcal/mol
5. F/C(Cl)=C\N=C1/C=NC1; activation energy 50.6 ± 0.7 kcal/mol

---

Reactions of FN1N2NN12
1. F/N=[N+]1/[N-]N1; activation energy 21.6 ± 2.0 kcal/mol
2. N=N/N=N/F; activation energy 21.7 ± 2.0 kcal/mol
3. FN1N=[NH+][N-]1; activation energy 35.3 ± 2.0 kcal/mol
4. N1=N[NH+]=N1.[F-]; activation energy 49.8 ± 2.0 kcal/mol